Calculated start, saddle point and product (electronic energies, gas phase; from a machine-learned potential, ±0.6 kcal/mol)

N[C@]12CO[C@H](CN1)O2 → NC1(NCC=O)CO1

16
reactant, positions in Å
N -1.63 0.94 0.93
C -0.58 0.32 0.24
C -0.59 0.50 -1.28
O 0.78 0.25 -1.63
C 1.40 -0.01 -0.38
C 0.94 -1.40 0.10
N -0.45 -1.11 0.51
O 0.76 0.85 0.53
H -1.52 0.84 1.94
H -1.67 1.92 0.71
H -1.24 -0.23 -1.75
H -0.87 1.51 -1.56
H 2.46 0.18 -0.44
H 1.55 -1.75 0.93
H 0.98 -2.12 -0.71
H -0.54 -1.25 1.51

16
transition state, 33.2 kcal/mol above the reactant
N -1.92 0.84 0.71
C -0.95 0.15 0.14
C -0.55 0.43 -1.29
O 0.79 0.69 -1.38
C 1.82 0.02 -0.02
C 0.97 -1.25 0.18
N -0.30 -0.79 0.77
O 1.87 0.81 0.94
H -2.11 0.78 1.70
H -2.32 1.61 0.21
H -0.88 -0.46 -1.87
H -1.16 1.27 -1.65
H 2.66 -0.12 -0.70
H 1.44 -1.92 0.90
H 0.78 -1.78 -0.75
H -0.37 -0.84 1.77

16
product, 21.0 kcal/mol relative to the reactant
N -1.25 1.21 0.65
C -0.87 0.21 -0.27
C -1.55 0.08 -1.54
O -0.19 0.56 -1.48
C 2.01 -0.16 0.88
C 1.11 -1.15 0.19
N -0.31 -0.95 0.37
O 1.62 0.76 1.55
H -0.44 1.53 1.17
H -1.69 1.99 0.19
H -1.66 -0.91 -1.97
H -2.28 0.82 -1.85
H 3.09 -0.34 0.75
H 1.39 -2.15 0.54
H 1.35 -1.12 -0.87
H -0.56 -0.93 1.35

Changing bonds at start, saddle and product (Å; atoms numbered as listed): C2-O8 1.46, 3.00, 3.13; O4-C5 1.42, 1.83, 3.31; C2-O4 2.31, 2.37, 1.43